Computed activation energies (gas phase, no zero-point energy; relative to separate molecules; closed-shell steps only; from a machine-learned potential)

CC[C@]1(C#N)C[C@@](C)(O)O1
* CCC(O)(C#N)CC(C)=O, barrier 172 ± 3 kJ/mol
* C.CCC1(C#N)CC(=O)O1, barrier 361 ± 3 kJ/mol

CC1CCCC(C)(C)N1C
* C=CCCCC(C)(C)NC, barrier 284 ± 3 kJ/mol
* C=NC(C)(C)CCCCC, barrier 361 ± 9 kJ/mol

COC1=C(F)S[C@H]2NC[C@H]2O1
* C1=CNC1.COC(=O)C(F)=S, barrier 136 ± 3 kJ/mol
* CO[C@@H](O[C@H]1C=NC1)C(F)=S, barrier 237 ± 3 kJ/mol
* COC(=O)C(F)SC1=CCN1, barrier 337 ± 3 kJ/mol

CC1N=CC#CC1=O
* C/C=N\C=C=C=C=O, barrier 115 ± 2 kJ/mol
* CC1=[NH+]C=C=C=C1[O-], barrier 198 ± 2 kJ/mol
* CC1=NC=C=C=C1O, barrier 257 ± 3 kJ/mol
* CC1C([O-])=C2C3=C[N+]321, barrier 334 ± 9 kJ/mol

CC1=C(Br)C(F)NCC1=S
* CC1=C(Br)C=NCC1=S.F, barrier 169 ± 3 kJ/mol
* CC1=C(S)CNC(F)=C1Br, barrier 255 ± 3 kJ/mol
* CC1=C2S[C@H]2N[C@@H](F)[C@H]1Br, barrier 302 ± 9 kJ/mol
* C=NC(F)/C(Br)=C(/C)C=S, barrier 311 ± 9 kJ/mol
* CC(C(=S)C=N)/C(Br)=C\F, barrier 422 ± 3 kJ/mol

C/C=N/C(N)=C(\F)Br
* C[C@H]1N=C(N)[C@]1(F)Br, barrier 130 ± 2 kJ/mol
* C=CN/C(N)=C(\F)Br, barrier 288 ± 2 kJ/mol

C[C@H]1O[C@H]2C[C@@H]1SC2=O
* CC1=CCC(C(=O)S)O1, barrier 319 ± 9 kJ/mol
* C[C@H]1OC2=C(O)S[C@H]1C2, barrier 348 ± 3 kJ/mol
* CC1=CCC(C(O)=S)O1, barrier 371 ± 3 kJ/mol

CN1C=CNC1.C[C@]1(O)O[C@H]1S
* CN1CN[C@@H](S[C@@H]2O[C@]2(C)O)C1, barrier 69 ± 4 kJ/mol

CC1=CCC12OCO2
* C=O.CC1=CCC1=O, barrier 153 ± 1 kJ/mol
* C=CC(C)=C1OCO1, barrier 153 ± 1 kJ/mol
* C/C=C(/C)[C@@]12O[C@H]1O2, barrier 311 ± 1 kJ/mol

CC(Cl)C(N)=C(O)O
* C/C=C(/N)C(=O)O.Cl, barrier 64 ± 2 kJ/mol
* CC(Cl)C(N)=C=O.O, barrier 221 ± 2 kJ/mol
* CC(Cl)C(=N)[C]O.O, barrier 280 ± 2 kJ/mol
* CC(Cl)/C([NH3+])=C(/[O-])O, barrier 283 ± 9 kJ/mol

C=C(N)OC1CC1
* C=CCCC(N)=O, barrier 211 ± 2 kJ/mol
* C1=CC1.CC(N)=O, barrier 225 ± 2 kJ/mol
* CC(=N)OC1CC1, barrier 247 ± 2 kJ/mol
* C=C=N.OC1CC1, barrier 259 ± 2 kJ/mol
* C#CN.OC1CC1, barrier 364 ± 2 kJ/mol

CCOC1=CNCC=C1
* C=C/C=C(\C=N)OCC, barrier 191 ± 3 kJ/mol
* C=C.O=C1C=CCNC1, barrier 196 ± 3 kJ/mol
* CCOC1=CCCN=C1, barrier 198 ± 3 kJ/mol
* CCOC1C=C[CH-][NH+]=C1, barrier 202 ± 3 kJ/mol
* CCOC1=CC=CNC1, barrier 211 ± 3 kJ/mol
* CCOC1=CCC=[NH+][CH-]1, barrier 266 ± 3 kJ/mol
* CCO[C@]12C=NC[C@H]1C2, barrier 331 ± 3 kJ/mol
* C[C@H]1OC2=CCCN[C@H]21, barrier 356 ± 3 kJ/mol